Hydrogen transfer between molecules: 10 computed examples (gas phase, electronic energies; relative to separate molecules; products in contact)

reaction energy, barrier in eV
- CN(C)C.O=C(F)CC(F)F → C[NH+](C)C.[O-]/C(F)=C\C(F)F: 0.47 ± 0.03, 0.49 ± 0.03
- C1=CC=c2cnc=1o2.CCC(=N)SN → C1=CC2=C[N-]C(=C1)O2.CCC(=N)[S+]=N: -0.49 ± 0.10, 0.55 ± 0.10
- NCCC(=O)F.O=[O+][O-] → [NH2+]=CCC(=O)F.[O-]OO: 0.44 ± 0.09, 0.85 ± 0.09
- Nc1ccc(CC(=O)F)cc1.O=[O+][O-] → [NH2+]=C1C=CC(=CC(=O)F)C=C1.[O-]OO: -0.02 ± 0.10, 0.94 ± 0.10
- Nc1ccccc1.O=C(O)CC(=O)F → O=C(F)/C=C(\[O-])O.[NH2+]=C1C=CC=CC1: 1.07 ± 0.04, 1.35 ± 0.04
- C=CN(C)C.CS(=O)(=O)CC(=O)F → C=S(=O)([O-])CC(=O)F.CC=[N+](C)C: 1.25 ± 0.04, 1.37 ± 0.04
- F.O=C(F)C[N+](=O)[O-] → O=C(F)C[N+](=O)O.[F-]: 1.73 ± 0.03, 1.84 ± 0.02
- CN(C)C.O=C(F)C[N+](=O)[O-] → C=[N+](C)C.O=C(F)CN([O-])O: 1.96 ± 0.09, 2.04 ± 0.09
- CS.O=C(F)C[N+](=O)[O-] → C=[SH+].O=C(F)CN([O-])O: 2.12 ± 0.09, 2.19 ± 0.09
- CCC(F)=C=N.C[C@@H]1N2C[C@@]12Br → CC/C(F)=C\[NH-].C[C@@H]1[N+]2=C[C@@]12Br: 1.76 ± 0.10, 2.23 ± 0.09